Calculated reactions, lowest barriers found (gas phase, no zero-point energy; products apart; machine-learned potential, ±3 kJ/mol)

From C=C(C)/N=C(/C)OC=C=C=O

| product | barrier (kJ/mol) | reaction energy (kJ/mol) |
|---|---|---|
| CC(=O)/N=C(/C)CC=C=C=O | 82 | -65 |
| C=C=NC(=C)C.O=C=CC=O | 145 | 39 |
| C=C=NC(=C)C.O=C=C=CO | 188 | 113 |
| CC1=NC(C)(OC=C=C=O)C1 | 199 | 29 |